Isomers, calculated energies in kJ/mol (gas phase, no zero-point energy; best shapes found; machine-learned potential, ±3 kJ/mol)

| isomer | energy |
|---|---|
| CBC1=CO/C(=C/Cl)C1 | 0 |
| Cl/C=C1\CC2([BH2-]C2)C=[O+]1 | 74 |
| BC/C(C=O)=C/C=C/Cl | 85 |
| BCC1(C=O)C/C1=C\Cl | 167 |
| Cl/C=C1\C=C2C[BH2-]C2[OH+]1 | 309 |

| isomer | energy |
|---|---|
| C[C@H]1CCC=N[C@H]1F | 0 |
| CC1=CN[C@@H](F)[C@H]1C | 2 |
| C=C1CN[C@@H](F)[C@H]1C | 20 |
| C[C@H]1[C@H]2C[C@H]2N[C@H]1F | 50 |
| CC[C@H]1C[C@H]1/N=C\F | 98 |
| C[C@H]1[C@H]2[CH-][C@H]2[NH2+][C@H]1F | 361 |

| isomer | energy |
|---|---|
| CCC1CC(C)(C)CC1=S | 0 |
| CC/C(C)=C1/CC(C)CS1 | 4 |
| CC[C@H](C)C1=C[C@@H](C)CS1 | 6 |
| CC[C@H](C)[C@H]1C=C(C)CS1 | 13 |
| C=C1CS[C@H]([C@@H](C)CC)C1 | 31 |
| CCC(C)C(=S)C=C(C)C | 65 |
| C=C(C)CC(=S)C(C)CC | 75 |
| C=C1CC(S)(C(C)CC)C1 | 121 |

| isomer | energy |
|---|---|
| C[C@]1(F)CCC[C@@H]1O | 0 |
| CC(F)CCCC=O | 34 |
| CCCC(C)(F)C=O | 34 |